Loss of carbon dioxide, calculated barrier (gas phase, electronic energies; closed-shell steps only; machine-learned potential, ±2 kJ/mol)

barrier in kJ/mol
- CC1(C(=O)O)CSS1 → CC1CSS1.O=C=O: 318
- C/C=N/CC(=O)O → C/C=N/C.O=C=O: 328
- C/C=N/CC(=O)O → C=NCC.O=C=O: 238
- CN1PN2OC(=O)C12 → CN1[CH-][NH+]=P1.O=C=O: 112
- CC(C(=O)O)=C1CNC1 → CC=C1CNC1.O=C=O: 287